Calculated reactions (electronic energies, gas phase; machine-learned potential)

reactant: CC(=O)OC1CCC1=O
product: CC(=O)OC1=C(O)CC1
barrier: 2.19 ± 0.02 eV

reactant: CC(=O)OC1CCC1=O
product: C=C.CC(=O)OC=C=O
barrier: 2.23 ± 0.02 eV

reactant: CC(=O)OC1CCC1=O
product: C=C=O.C=COC(C)=O
barrier: 2.32 ± 0.02 eV

reactant: CC(=O)OC1CCC1=O
product: CC(=O)OC1(C=O)CC1
barrier: 3.06 ± 0.02 eV

reactant: CC(=O)OC1CCC1=O
product: C=C=O.O=C1CCC1O
barrier: 3.24 ± 0.02 eV

reactant: CC(=O)OC1CCC1=O
product: C=C(O)OC1CCC1=O
barrier: 3.25 ± 0.02 eV

reactant: CC(=O)OC1CCC1=O
product: CC(=O)O[C@H]1C[C@H]1C=O
barrier: 3.42 ± 0.02 eV


reactant: O=C1CCC1S
product: O[C@]12CC[C@H]1S2
barrier: 1.71 ± 0.02 eV

reactant: O=C1CCC1S
product: OC1=C(S)CC1
barrier: 2.22 ± 0.02 eV

reactant: O=C1CCC1S
product: C=C=O.C=CS
barrier: 2.30 ± 0.02 eV

reactant: O=C1CCC1S
product: CCC1SC1=O
barrier: 2.63 ± 0.02 eV

reactant: O=C1CCC1S
product: O=C1CCCS1
barrier: 3.01 ± 0.02 eV

reactant: O=C1CCC1S
product: O=CCCC=S
barrier: 3.01 ± 0.02 eV

reactant: O=C1CCC1S
product: CCC(=O)C=S
barrier: 3.10 ± 0.02 eV

reactant: O=C1CCC1S
product: [O+]#CCCC[S-]
barrier: 3.43 ± 0.09 eV

reactant: O=C1CCC1S
product: OC1=CCC1S
barrier: 3.60 ± 0.02 eV


reactant: CC(=O)CC1CCC1=O
product: C=C1C[C@H]2CC[C@@]2(O)O1
barrier: 2.22 ± 0.02 eV

reactant: CC(=O)CC1CCC1=O
product: C=C.CC(=O)CC=C=O
barrier: 2.26 ± 0.02 eV

reactant: CC(=O)CC1CCC1=O
product: C=C=O.C=CCC(C)=O
barrier: 2.29 ± 0.02 eV

reactant: CC(=O)CC1CCC1=O
product: C[C@]1(O)C[C@H]2CC=C2O1
barrier: 2.33 ± 0.02 eV

reactant: CC(=O)CC1CCC1=O
product: CC1(O)CC2=C(CC2)O1
barrier: 2.44 ± 0.02 eV

reactant: CC(=O)CC1CCC1=O
product: C/C(O)=C/C1CCC1=O
barrier: 3.09 ± 0.02 eV

reactant: CC(=O)CC1CCC1=O
product: CC(=O)CC1(C=O)CC1
barrier: 3.31 ± 0.02 eV

reactant: CC(=O)CC1CCC1=O
product: CC(=O)C[C@H]1C[C@@H]1C=O
barrier: 3.39 ± 0.02 eV

reactant: CC(=O)CC1CCC1=O
product: CC(=O)CCCC=C=O
barrier: 3.47 ± 0.02 eV

reactant: CC(=O)CC1CCC1=O
product: CC(=O)CC1=C(O)CC1
barrier: 3.51 ± 0.02 eV

reactant: CC(=O)CC1CCC1=O
product: CC(=O)CC1CC=C1O
barrier: 3.55 ± 0.02 eV

reactant: CC(=O)CC1CCC1=O
product: O=C1C[C@H]2CC[C@@]2(O)C1
barrier: 3.59 ± 0.02 eV


reactant: O=C1CCC1c1ccccc1
product: C=C.O=C=Cc1ccccc1
barrier: 1.97 ± 0.02 eV

reactant: O=C1CCC1c1ccccc1
product: O=CC1(c2ccccc2)CC1
barrier: 2.86 ± 0.02 eV

reactant: O=C1CCC1c1ccccc1
product: O=C1CCC=C2C=CC1C=C2
barrier: 3.23 ± 0.09 eV

reactant: O=C1CCC1c1ccccc1
product: O=C[C@H]1C[C@@H]1c1ccccc1
barrier: 3.50 ± 0.02 eV

reactant: O=C1CCC1c1ccccc1
product: O=C1C=C2C=CC(C=C2)CC1
barrier: 3.90 ± 0.09 eV